Calculated relative energies of isomers, kcal/mol (gas phase, electronic energies; best shapes found; from a machine-learned potential)

C/N=C/C1=C(Cl)S1 < C[N+]1=CC([S-])=C1Cl < CN1C=C2SC21Cl
0.0, 12.2 ± 2.1, 29.5 ± 0.5

O=C(Cl)C1=NC1CC[SiH2]O < O/N=C1/[C@@H]2CC[Si@@H]2O[C@H]1Cl < O=C(Cl)/C(=N\O)C1CC[SiH2]1
0.0, 8.6 ± 0.7, 37.7 ± 0.7

C=C=C=N/N=C/C < C=C=C1N=NC1C < C=CC1=C(C)N=N1 < C=C/N=N\C#CC
0.0, 1.6 ± 0.5, 3.9 ± 0.5, 6.3 ± 0.5

C=C1B(C)CC1=O < C#CB(C)C(C)=O < C#CB(C)C(=C)O
0.0, 7.1 ± 0.5, 8.5 ± 0.5

C=NC/C(C)=N\SSS < C=NCC(=C)NSSS < C=NC/C(C)=[NH+]\SS[S-]
0.0, 1.5 ± 0.6, 17.0 ± 0.6

C/N=C(C)/C(C)=N/S < CC1=C(C)N(S)N1C < CC1=C(C)N(C)N=[SH]1 < CC1=[N+](C)N([S-])C1C < CC1=C(C)[NH+](C)N1[S-]
0.0, 40.2 ± 0.6, 50.6 ± 0.6, 52.9 ± 0.6, 57.4 ± 0.6